Loss of acetaldehyde, calculated (gas phase, no zero-point energy; products apart; closed-shell steps only)

(barrier, reaction energy; kcal/mol)
- CC1ON1C(=O)P → CC=O.O=C=NP: 26.4 ± 0.5, -51.4 ± 0.5
- C[C@@H](O)N(C)[C@](C)(O)NN → CC=O.CNC(C)(O)NN: 38.2 ± 0.7, 9.1 ± 0.7
- CC(O)N(C)C[SiH3] → CC=O.CNC[SiH3]: 40.6 ± 0.5, 14.7 ± 0.5
- C=N[C@@](C#CF)(OC)[C@@H](C)O → C=NC(=C=CF)OC.CC=O: 43.2 ± 0.8, -2.5 ± 0.8
- C=N[C@@](C#CF)(OC)[C@@H](C)O → C/N=C(\C#CF)OC.CC=O: 46.8 ± 0.8, 2.8 ± 0.8
- CCO/C=N/C(C)O → CC=O.CCOC=N: 47.8 ± 0.6, 12.6 ± 0.6
- CC=C=C(CC)OCC → CC=O.CCC#CCC: 49.5 ± 0.4, 6.7 ± 0.4
- CCO[C@@H](Cl)/C=C\[C@@H](Cl)Br → CC=O.Cl/C=C/CC(Cl)Br: 53.8 ± 0.7, 6.4 ± 0.7
- CC/C(=C/N)OC(C)=O → C/C=C(\[O-])C=[NH2+].CC=O: 71.3 ± 0.7, 44.5 ± 0.7
- COC(C)C/N=N\C#N → C=NN(C)C#N.CC=O: 80.7 ± 0.6, -2.5 ± 0.6
- CC/N=C(/CC)C(C)O → CC/C=N/CC.CC=O: 87.5 ± 0.6, 11.5 ± 0.6
- CC(=O)[C@@H](O)C[C@@H](C)N → CC(N)CC=O.CC=O: 97.6 ± 0.6, 22.9 ± 0.6